Dissociation, calculated (gas phase, electronic energies; products in contact)

barrier, reaction energy in kJ/mol
CC1=CC(N)(Cl)OC1 → CC1=CC(=[NH2+])OC1.[Cl-]: 27 ± 2, -23 ± 2
CC(O)[N+](=O)O → CC=[OH+].O=NO: 27 ± 2, -1 ± 2
COC([O-])(O)OCC(F)(F)F → COC(=O)O.[O-]CC(F)(F)F: 31 ± 3, +29 ± 3
NC1=C(ON=S)SC1N → N#[S+].NC1=C([O-])SC1N: 33 ± 9, -81 ± 9
CC1(Br)N=C1N → CC1=NC1=[NH2+].[Br-]: 84 ± 2, +66 ± 2
C=C(CC=O)C(N)Br → C=C(C=[NH2+])CC=O.[Br-]: 96 ± 2, +24 ± 2